Isomers by computed energy, kcal/mol (gas phase, no zero-point energy; best shapes found; ±0.5 kcal/mol)

| isomer | energy |
|---|---|
| N=C1ONSC1F | 0.0 |
| F/N=C1/CSNO1 | 39.6 |
| FNC1=CSNO1 | 54.6 |
| FNC1[C]SNO1 | 85.9 |